Easiest reactions found, calculated (gas phase, electronic energies; relative to separate molecules; ±0.8 kcal/mol)

reaction, barrier, reaction energy (kcal/mol)
C=CC=C.N#CCC1=CCC1 -> N#CC[C@@]12CC=CC[C@@H]1CC2 | 22.1 | -47.4
C=CC=C.N#CCC1=CCC1 -> C1=CCC(CC2=CCC2)=NC1 | 30.1 | -22.4